Computed reactant, transition state and product (gas phase, electronic energies; ±0.6 kcal/mol)

CCCN(C)N(C)Cl → C=NCCC.CNCl

21
reactant, positions in Å
C -0.1 1.9 -1.8
C -0.7 0.6 -1.7
C 0.2 -0.4 -1.0
N 0.5 -0.0 0.4
C 1.6 -0.8 1.0
N -0.6 0.1 1.2
C -1.0 -1.1 1.9
Cl -0.3 1.4 2.3
H -0.7 2.6 -2.3
H 0.9 1.9 -2.3
H 0.1 2.3 -0.8
H -1.7 0.7 -1.1
H -0.9 0.2 -2.7
H 1.1 -0.6 -1.5
H -0.3 -1.4 -0.9
H 1.8 -0.5 2.0
H 2.5 -0.7 0.4
H 1.3 -1.9 1.0
H -2.0 -0.8 2.4
H -1.1 -1.9 1.2
H -0.3 -1.3 2.7

21
transition state, 89.6 kcal/mol above the reactant
C -0.2 1.5 -2.1
C -0.6 0.1 -1.5
C 0.5 -0.6 -0.8
N 1.1 0.2 0.2
C 2.0 -0.5 1.1
N -1.0 0.6 1.4
C -1.3 -0.7 1.7
Cl -0.2 1.3 2.8
H -1.0 1.9 -2.7
H 0.7 1.3 -2.7
H 0.1 2.2 -1.3
H -1.5 0.3 -0.9
H -1.0 -0.5 -2.3
H 1.3 -0.9 -1.5
H 0.1 -1.5 -0.3
H 0.8 0.1 1.4
H 2.7 0.1 1.6
H 2.0 -1.5 1.0
H -1.9 -0.8 2.7
H -1.9 -1.1 0.9
H -0.4 -1.4 1.9

21
product, -9.9 kcal/mol relative to the reactant
C 0.1 1.0 -2.1
C -0.3 -0.5 -1.8
C 0.8 -1.2 -1.1
N 1.0 -0.6 0.2
C 2.2 -0.2 0.5
N -1.0 1.0 1.9
C -2.0 0.2 2.5
Cl 0.2 1.4 3.2
H -0.7 1.4 -2.7
H 1.0 1.0 -2.7
H 0.2 1.5 -1.2
H -1.2 -0.5 -1.2
H -0.5 -1.0 -2.7
H 1.7 -1.3 -1.7
H 0.5 -2.2 -0.9
H -0.4 0.4 1.3
H 2.4 0.3 1.4
H 3.0 -0.4 -0.2
H -2.6 0.8 3.2
H -2.7 -0.1 1.7
H -1.7 -0.7 3.1

Bond lengths, start to saddle to product (Å; atoms in order): N4-N6 1.41, 2.47, 3.04; C5-H16 1.09, 1.29, 2.78; N6-H16 2.63, 1.92, 1.02